Easiest reactions found, calculated (gas phase, electronic energies; products apart)

**CC(C=O)/C=C\CC#N**
  C[C@@H]1C=CC=C=N[C@H]1O   reaction energy 122 ± 3 kJ/mol, activation energy 184 ± 3 kJ/mol
  C/C=C/CCC#N.[C-]#[O+]   reaction energy -13 ± 3 kJ/mol, activation energy 193 ± 3 kJ/mol  (loss of carbon monoxide)
  CC1=COC(=N)CC=C1   reaction energy -3 ± 3 kJ/mol, activation energy 242 ± 3 kJ/mol
  CC1=COC(CC#N)C1   reaction energy -28 ± 3 kJ/mol, activation energy 277 ± 3 kJ/mol
  C[C@@H](C=O)/C=C\[C@@H]1C=N1   reaction energy 173 ± 3 kJ/mol, activation energy 321 ± 9 kJ/mol